Calculated reactions, lowest barriers found (gas phase, electronic energies; reactants and products apart; closed-shell steps only; from a machine-learned potential)

Reactant: CC/C(C=O)=C1/CON1C
Product: C=O.CCC(=C=NC)C=O
Reaction energy: -17.7 ± 0.7 kcal/mol
Barrier: 36.9 ± 2.1 kcal/mol

Reactant: C=C=C(C)C(O)/C=C(/C)F
Product: CC#CCC(C)(F)/C=C\O
Reaction energy: -6.2 ± 0.7 kcal/mol
Barrier: 37.9 ± 0.7 kcal/mol

Reactant: C=C=C(C)C(O)/C=C(/C)F
Product: C=C1[C@@]2(C)[C@H](O)[C@H]2[C@@]1(C)F
Reaction energy: -1.1 ± 0.7 kcal/mol
Barrier: 40.3 ± 0.8 kcal/mol

Reactant: C=C=C(C)C(O)/C=C(/C)F
Product: C=C1C(=C)[C@@](C)(F)C[C@@H]1O
Reaction energy: -30.0 ± 0.7 kcal/mol
Barrier: 68.1 ± 2.1 kcal/mol

Reactant: NC1=NCC1=S.O=C1CC=C1Br
Product: N[C@@]1([C@]2(Br)CCC2=O)N=CC1=S
Reaction energy: -19.4 ± 0.9 kcal/mol
Barrier: 31.1 ± 0.9 kcal/mol

Reactant: NC1=NCC1=S.O=C1CC=C1Br
Product: NC1=C2CN1[C@@]1(Br)C(=O)C[C@H]1S2
Reaction energy: +14.7 ± 0.9 kcal/mol
Barrier: 34.0 ± 0.8 kcal/mol

Reactant: NC1=NCC1=S.O=C1CC=C1Br
Product: N[C@@]1([C@H]2CC(=O)[C@@H]2Br)N=CC1=S
Reaction energy: -19.3 ± 0.8 kcal/mol
Barrier: 36.1 ± 0.8 kcal/mol

Reactant: NC1=NCC1=S.O=C1CC=C1Br
Product: N[C@@]1([C@@H]2CC(=O)[C@H]2Br)N=CC1=S
Reaction energy: -18.9 ± 0.8 kcal/mol
Barrier: 39.3 ± 0.9 kcal/mol

Reactant: CC[C@@H](C)C[C@@H](N)CN
Product: CCC(C)C[C-](N)C[NH3+]
Reaction energy: +66.6 ± 0.6 kcal/mol
Barrier: 76.6 ± 0.6 kcal/mol

Reactant: C=C1C(C)=C(S)C1S
Product: C=C=C(C)/C(S)=C/S
Reaction energy: +8.4 ± 0.6 kcal/mol
Barrier: 36.6 ± 0.6 kcal/mol

Reactant: C=C1C(C)=C(S)C1S
Product: CC1=C(S)[C@@H]2S[C@]12C
Reaction energy: +10.9 ± 0.6 kcal/mol
Barrier: 46.1 ± 0.6 kcal/mol

Reactant: C=C1C(C)=C(S)C1S
Product: CC1=C(C)C(S)C1=S
Reaction energy: -7.8 ± 0.6 kcal/mol
Barrier: 55.8 ± 0.6 kcal/mol

Reactant: C=C1C(C)=C(S)C1S
Product: C=C(C=S)/C(C)=C/S
Reaction energy: -3.0 ± 0.6 kcal/mol
Barrier: 61.4 ± 2.1 kcal/mol

Reactant: C=C1C(C)=C(S)C1S
Product: C=C([CH-][SH2+])C(C)=C=S
Reaction energy: +54.0 ± 0.6 kcal/mol
Barrier: 63.9 ± 0.6 kcal/mol

Reactant: C=C1C(C)=C(S)C1S
Product: CC1=C(CS)C=C1S
Reaction energy: +37.0 ± 0.6 kcal/mol
Barrier: 67.0 ± 2.1 kcal/mol

Reactant: C=C1C(C)=C(S)C1S
Product: C=C1C=C(S)C1=C.S
Reaction energy: +26.1 ± 0.6 kcal/mol
Barrier: 68.3 ± 0.7 kcal/mol

Reactant: C=C1NCC(N)C(=N)N1
Product: C=C=NCC(N)C(=N)N
Reaction energy: +21.9 ± 0.6 kcal/mol
Barrier: 69.9 ± 0.7 kcal/mol

Reactant: C=C1NCC(N)C(=N)N1
Product: C=C(N)NCC(N)C#N
Reaction energy: +8.2 ± 0.7 kcal/mol
Barrier: 71.3 ± 0.6 kcal/mol

Reactant: C=C1NCC(N)C(=N)N1
Product: CC1=[NH+]C([NH-])=C(N)CN1
Reaction energy: +28.7 ± 0.6 kcal/mol
Barrier: 72.5 ± 0.7 kcal/mol

Reactant: C=C1NCC(N)C(=N)N1
Product: C=NC(=C)NC(=N)CN
Reaction energy: +21.1 ± 0.7 kcal/mol
Barrier: 102.3 ± 0.6 kcal/mol

Reactant: C=C1NCC(N)C(=N)N1
Product: C=C(NC)NC(=N)C=N
Reaction energy: +17.9 ± 0.6 kcal/mol
Barrier: 107.6 ± 0.6 kcal/mol

Reactant: C#CCC(CC#N)OC
Product: C=C=C.CO/C=C\C#N
Reaction energy: +20.8 ± 0.6 kcal/mol
Barrier: 60.1 ± 0.6 kcal/mol

Reactant: C#CCC(CC#N)OC
Product: C#C/C=C/CC#N.CO
Reaction energy: +16.5 ± 0.6 kcal/mol
Barrier: 67.3 ± 0.6 kcal/mol

Reactant: C#CCC(CC#N)OC
Product: C#C/C=C/OC.C=C=N
Reaction energy: +45.0 ± 0.6 kcal/mol
Barrier: 71.8 ± 0.6 kcal/mol

Reactant: C#CCC(CC#N)OC
Product: COC1CC2=CN=C2C1
Reaction energy: +51.6 ± 0.7 kcal/mol
Barrier: 86.5 ± 0.7 kcal/mol

Reactant: CCC1(/N=C\O)CC1
Product: CCC(CC)=NC=O
Reaction energy: -17.4 ± 0.6 kcal/mol
Barrier: 29.5 ± 0.6 kcal/mol

Reactant: COC1=CCC(C)C(C)(C)O1
Product: C=CC(=O)OC.CC=C(C)C
Reaction energy: +13.7 ± 0.5 kcal/mol
Barrier: 41.5 ± 0.5 kcal/mol

Reactant: COC1=CCC(C)C(C)(C)O1
Product: C=C(C)C(C)CCC(=O)OC
Reaction energy: -9.6 ± 0.5 kcal/mol
Barrier: 46.2 ± 0.5 kcal/mol

Reactant: C=NC(=C)/C(=N/C)N1NS1
Product: C=NC(=C)C(/N=[NH+]\[S-])=N/C
Reaction energy: -19.5 ± 0.7 kcal/mol
Barrier: 29.8 ± 2.1 kcal/mol

Reactant: C=NC(=C)/C(=N/C)N1NS1
Product: C=NC1(C)/C(=N/C)N2N=S21
Reaction energy: +16.5 ± 0.7 kcal/mol
Barrier: 33.5 ± 0.7 kcal/mol

Reactant: C=NC(=C)/C(=N/C)N1NS1
Product: C=NC(=C)C(=N/C)/N=[NH+]/[S-]
Reaction energy: -19.6 ± 0.7 kcal/mol
Barrier: 35.6 ± 2.1 kcal/mol

Reactant: C/C=C1\CCCCC1C
Product: C=CCC/C(=C\C)CC
Reaction energy: +22.4 ± 0.4 kcal/mol
Barrier: 69.2 ± 0.4 kcal/mol

Reactant: C/C=C1\CCCCC1C
Product: C=C1[C@H](C)CCC[C@@H]1C
Reaction energy: -0.8 ± 0.4 kcal/mol
Barrier: 83.8 ± 2.0 kcal/mol

Reactant: C/C=C1\CCCCC1C
Product: CC[C@@]12C[C@@H]1CC[C@H]2C
Reaction energy: +9.0 ± 0.4 kcal/mol
Barrier: 86.2 ± 2.0 kcal/mol

Reactant: C/C=C1\CCCCC1C
Product: C=CCCCC/C=C\C
Reaction energy: +24.6 ± 0.4 kcal/mol
Barrier: 114.5 ± 0.4 kcal/mol

Reactant: C=C1C(=O)[C@@H](O)N[C@H]1Cl
Product: C=C1C=NC(O)C1=O.Cl
Reaction energy: +15.8 ± 0.6 kcal/mol
Barrier: 28.5 ± 0.6 kcal/mol

Reactant: C=C1C(=O)[C@@H](O)N[C@H]1Cl
Product: C=C(C(=O)C=O)C(N)Cl
Reaction energy: +9.5 ± 0.6 kcal/mol
Barrier: 48.5 ± 0.6 kcal/mol

Reactant: C=C1C(=O)[C@@H](O)N[C@H]1Cl
Product: C=C1C(=O)C=NC1Cl.O
Reaction energy: +13.1 ± 0.6 kcal/mol
Barrier: 62.6 ± 0.6 kcal/mol

Reactant: C=C1C(=O)[C@@H](O)N[C@H]1Cl
Product: CC(=C=O)C(Cl)NC=O
Reaction energy: -1.2 ± 0.6 kcal/mol
Barrier: 68.7 ± 0.6 kcal/mol

Reactant: C=C1C(=O)[C@@H](O)N[C@H]1Cl
Product: C=C1[C@H](Cl)N2[C@H](O)[C@@]12O
Reaction energy: +45.0 ± 0.6 kcal/mol
Barrier: 91.7 ± 0.6 kcal/mol